Calculated barriers (gas phase, no zero-point energy; relative to separate molecules; closed-shell steps only; machine-learned potential, ±0.03 eV)

reactant: COC[S:1](=O)(=O)[Cl:2].O[CH:4]=[CH2:3]
product: COC[S:1](=O)(=O)[CH2:3][CH:4](O)[Cl:2]
bonds: broken S1-Cl2; formed S1-C3, Cl2-C4
barrier: 1.66 eV

reactant: C(=[CH2:3])[OH:4].COC[S:1](=O)(Cl)=[O:2]
product: COC[S:1](=O)(Cl)([OH:2])[CH2:3]C=[O:4]
bonds: broken O4-H5; formed S1-C3, O2-H5
barrier: 1.79 eV

reactant: CO[CH2:1]S(=O)(Cl)=[O:2].O[CH:4]=[CH2:3]
product: CO[CH:1]=S(=O)(Cl)[O:2][CH:4](O)[CH3:3]
bonds: broken C1-H5; formed O2-C4, H5-C3
barrier: 2.17 eV

reactant: CO[CH2:1]S(=O)(Cl)=[O:2].O[CH:4]=[CH2:3]
product: CO[CH:1]=S(=O)(Cl)[O:2][CH2:3][CH2:4]O
bonds: broken C1-H5; formed O2-C3, H5-C4
barrier: 3.33 eV

reactant: C(=[CH2:3])[OH:4].O=[S:1](Cl)(CC1CO1)=[O:2]
product: O=[S:1](Cl)(CC1CO1)([OH:2])[CH2:3]C=[O:4]
bonds: broken O4-H5; formed S1-C3, O2-H5
barrier: 1.74 eV

reactant: O=[S:1](=O)(CC1CO1)[Cl:2].O[CH:4]=[CH2:3]
product: O=[S:1](=O)(C[C@@H]1CO1)[CH2:3][C@H:4](O)[Cl:2]
bonds: broken S1-Cl2; formed S1-C3, Cl2-C4
barrier: 1.82 eV

reactant: O=S(Cl)([CH2:1]C1CO1)=[O:2].O[CH:4]=[CH2:3]
product: O=S(Cl)(=[CH:1]C1CO1)[O:2][CH:4](O)[CH3:3]
bonds: broken C1-H5; formed O2-C4, H5-C3
barrier: 1.94 eV

reactant: C(=[CH2:4])[OH:5].O=[S:1](CC1CO1)(=[O:2])[Cl:3]
product: O=[S:1](CC1CO1)(=[OH+:2])[CH2:4]C=[O:5].[Cl-:3]
bonds: broken S1-Cl3, O5-H6; formed S1-C4, O2-H6
barrier: 1.96 eV

reactant: O=S(Cl)([CH2:1]C1CO1)=[O:2].O[CH:4]=[CH2:3]
product: O=S(Cl)(=[CH:1]C1CO1)[O:2][CH2:3][CH2:4]O
bonds: broken C1-H5; formed O2-C3, H5-C4
barrier: 2.59 eV

reactant: CC(C)(C)[CH2:1]S(=O)(=O)Cl.O[CH:3]=[CH2:2]
product: CC(C)(C)[C@H:1](S(=O)(=O)Cl)[C@H:3](O)[CH3:2]
bonds: broken C1-H4; formed C1-C3, H4-C2
barrier: 2.99 eV

reactant: CC(C)(C)[CH2:1]S(=O)(Cl)=[O:2].O[CH:4]=[CH2:3]
product: CC(C)(C)[CH:1]=S(=O)(Cl)[O:2][CH2:3][CH2:4]O
bonds: broken C1-H5; formed O2-C3, H5-C4
barrier: 3.18 eV

reactant: CC(C)(C[S:1](=O)(Cl)=[O:2])[CH3:3].O[CH:5]=[CH2:4]
product: CC1(C)C[SH:1](=O)(Cl)[O:2][CH:5](O)[CH2:4][CH2:3]1
bonds: broken C3-H6; formed S1-H6, O2-C5, C3-C4
barrier: 5.00 eV

reactant: C(=[CH2:3])[OH:4].O=S(=O)(Cl)C[C:1]#[CH:2]
product: O=S(=O)(Cl)C/[CH:1]=[CH:2]/[CH2:3]C=[O:4]
bonds: broken O4-H5; formed C1-H5, C2-C3
barrier: 1.17 eV

reactant: C#C[CH2:1]S(=O)(Cl)=[O:2].C(=[CH2:3])[OH:4]
product: C#C[CH:1]=S(=O)(Cl)[OH:2].C([CH3:3])=[O:4]
bonds: broken C1-H5, O4-H6; formed O2-H6, H5-C3
barrier: 1.31 eV

reactant: C#CC[S:1](=O)(Cl)=[O:2].C(=[CH2:3])[OH:4]
product: C#CC[S:1](=O)(Cl)([OH:2])[CH2:3]C=[O:4]
bonds: broken O4-H5; formed S1-C3, O2-H5
barrier: 1.70 eV

reactant: C#CC[S:1](=O)(=O)[Cl:2].C=C[OH:3]
product: C#CC[S:1](=O)(=O)[O:3]C=C.[ClH:2]
bonds: broken S1-Cl2, O3-H4; formed S1-O3, Cl2-H4
barrier: 1.78 eV

reactant: C#C[CH2:1]S(=O)(Cl)=[O:2].O[CH:4]=[CH2:3]
product: C#C[CH:1]=S(=O)(Cl)[O:2][CH:4](O)[CH3:3]
bonds: broken C1-H5; formed O2-C4, H5-C3
barrier: 1.84 eV

reactant: C#CC[S:1](=O)(Cl)=[O:2].C=C[OH:3]
product: C#CC[S:1](=O)(Cl)([OH:2])[O:3]C=C
bonds: broken O3-H4; formed S1-O3, O2-H4
barrier: 1.90 eV

reactant: O=S(=O)(Cl)[CH2:1]c1occ[cH:2]1.O[CH:4]=[CH2:3]
product: O=S(=O)(Cl)/[CH:1]=C1/OC=C[C@@H:2]1[C@@H:4](O)[CH3:3]
bonds: broken C1-H5; formed C2-C4, H5-C3
barrier: 1.54 eV

reactant: O=[S:1](=O)(Cc1ccco1)[Cl:2].O[CH:4]=[CH2:3]
product: O=[S:1](=O)(Cc1ccco1)[CH2:3][CH:4](O)[Cl:2]
bonds: broken S1-Cl2; formed S1-C3, Cl2-C4
barrier: 1.78 eV

reactant: O=S(Cl)([CH2:1]c1ccco1)=[O:2].O[CH:4]=[CH2:3]
product: O=S(Cl)(=[CH:1]c1ccco1)[O:2][CH:4](O)[CH3:3]
bonds: broken C1-H5; formed O2-C4, H5-C3
barrier: 1.80 eV

reactant: C=C[OH:3].CCC[S:1](=O)(Cl)=[O:2]
product: C=C[O:3][S:1](=O)(Cl)(CCC)[OH:2]
bonds: broken O3-H4; formed S1-O3, O2-H4
barrier: 1.92 eV

reactant: CC[CH2:1]S(=O)(Cl)=[O:2].O[CH:4]=[CH2:3]
product: CC[CH:1]=S(=O)(Cl)[O:2][CH:4](O)[CH3:3]
bonds: broken C1-H5; formed O2-C4, H5-C3
barrier: 2.00 eV

reactant: C(=[CH2:4])[OH:5].CCC[S:1](=O)(=[O:2])[Cl:3]
product: CCC[S:1](=O)(=[OH+:2])[CH2:4]C=[O:5].[Cl-:3]
bonds: broken S1-Cl3, O5-H6; formed S1-C4, O2-H6
barrier: 2.03 eV

reactant: CC[CH2:1]S(=O)(Cl)=[O:2].O[CH:4]=[CH2:3]
product: CC[CH:1]=S(=O)(Cl)[O:2][CH2:3][CH2:4]O
bonds: broken C1-H5; formed O2-C3, H5-C4
barrier: 3.01 eV

reactant: CCC[S:1](=O)(Cl)=[O:2].O[CH:4]=[CH2:3]
product: CCC[S:1]1(=O)(Cl)[O:2][CH:4](O)[CH2:3]1
bonds: formed S1-C3, O2-C4
barrier: 3.17 eV